Easiest reactions found, calculated (gas phase, electronic energies; products apart; closed-shell steps only)

# C=C1CC(C)=CC1=C=O
1. CC1=CC2=C(CC2=O)C1; barrier 37.9 ± 0.4 kcal/mol   reaction energy 11.8 ± 0.4 kcal/mol  (ring closure (ring of 4))
2. C=C1C=C(C)C=C1C=O; barrier 72.8 ± 0.4 kcal/mol   reaction energy -8.6 ± 0.4 kcal/mol  ([1,5] hydrogen shift)
3. C=C1C[C@H]2C[C@H]2C1=C=O; barrier 75.2 ± 2.0 kcal/mol   reaction energy 12.1 ± 0.4 kcal/mol

# C[C@H]1CC[C@]12CCO2
1. C=C1CCC1C.C=O; barrier 60.7 ± 0.3 kcal/mol   reaction energy 15.2 ± 0.3 kcal/mol  (retro-[2+2] cycloaddition)
2. C=C.CC1CCC1=O; barrier 65.0 ± 0.3 kcal/mol   reaction energy 3.2 ± 0.3 kcal/mol  (retro-[2+2] cycloaddition)
3. C=C1CCO1.C=CC; barrier 74.6 ± 2.0 kcal/mol   reaction energy 20.7 ± 0.3 kcal/mol  (retro-[2+2] cycloaddition)
4. CC1CC/C1=C/CO; barrier 89.9 ± 0.3 kcal/mol   reaction energy -4.1 ± 0.3 kcal/mol